Calculated reaction path (gas phase, no zero-point energy; ±0.5 kcal/mol)

NCCC(O)CF → C=C(O)CCN.F (loss of hydrogen fluoride)

Start (Å)
N 1.756 0.574 0.348
C 1.380 -0.726 -0.205
C -0.064 -1.083 0.126
C -1.090 -0.015 -0.274
O -0.699 0.689 -1.450
C -1.311 1.016 0.808
F -2.452 1.750 0.514
H 2.762 0.663 0.366
H 1.417 1.300 -0.272
H 1.520 -0.778 -1.288
H 2.024 -1.485 0.239
H -0.306 -2.016 -0.387
H -0.157 -1.277 1.196
H -2.061 -0.491 -0.438
H -0.969 0.183 -2.217
H -0.475 1.704 0.886
H -1.470 0.524 1.767

Saddle point (Å), 62.0 kcal/mol above the start
N 1.839 0.378 0.598
C 1.440 -0.843 -0.101
C -0.068 -1.053 0.024
C -0.823 0.193 -0.361
O -0.558 0.693 -1.646
C -1.109 1.171 0.597
F -3.022 0.782 0.592
H 2.819 0.345 0.838
H 1.722 1.176 -0.015
H 1.714 -0.832 -1.160
H 1.950 -1.687 0.360
H -0.374 -1.890 -0.607
H -0.323 -1.305 1.053
H -2.088 0.119 -0.112
H -1.018 0.149 -2.289
H -1.265 2.197 0.304
H -1.030 0.939 1.644

Product (Å), -0.8 kcal/mol from the start
N 2.118 0.026 0.783
C 1.437 -0.916 -0.096
C -0.072 -0.793 0.091
C -0.583 0.538 -0.368
O -0.513 0.780 -1.708
C -1.057 1.492 0.441
F -3.503 -0.318 0.119
H 3.119 -0.036 0.667
H 1.848 0.974 0.556
H 1.688 -0.784 -1.158
H 1.742 -1.923 0.181
H -0.580 -1.581 -0.472
H -0.312 -0.926 1.144
H -2.777 0.260 0.162
H -0.302 -0.036 -2.166
H -1.385 2.441 0.042
H -1.062 1.332 1.506

Changing bonds at start, saddle and product (Å; atoms numbered as listed): C4–H14 1.09, 1.29, 2.27; C6–F7 1.39, 1.95, 3.06; F7–H14 2.47, 1.34, 0.93